Easiest reactions found, calculated (gas phase, no zero-point energy; relative to separate molecules; products apart, ions in contact; closed-shell steps only; from a machine-learned potential)

Start: CC1=CO[C@@](F)(S)[C@@H]1NN

| product | barrier (kcal/mol) | reaction energy (kcal/mol) | kind |
|---|---|---|---|
| C[C@H](C=O)[C@@H](NN)C(F)=S | 39 ± 1 | 2 ± 1 |  |
| CC1=COC(=S)C1NN.F | 42 ± 1 | 3 ± 1 | loss of hydrogen fluoride |
| C/C(=C/O)C(NN)C(F)=S | 43 ± 1 | 4 ± 1 |  |

Start: S=C1SN2CC1N2

| product | barrier (kcal/mol) | reaction energy (kcal/mol) | kind |
|---|---|---|---|
| S=C([S-])C1CN=[NH+]1 | 20 ± 1 | 14 ± 1 | ring opening |

Start: C[C@@]12CNC[C@@H]1O2

| product | barrier (kcal/mol) | reaction energy (kcal/mol) | kind |
|---|---|---|---|
| CC1CNCC1=O | 56 ± 2 | -20 ± 1 |  |
| C=C1CNCC1O | 60 ± 1 | -4 ± 1 |  |
| CC1=CNCC1O | 62 ± 1 | -11 ± 1 |  |
| CC1(O)C=CNC1 | 64 ± 1 | -12 ± 1 |  |

Start: C=C1SC(F)(SC)N1C

| product | barrier (kcal/mol) | reaction energy (kcal/mol) | kind |
|---|---|---|---|
| C=C=NC.CSC(F)=S | 45 ± 1 | 24 ± 1 | retro-[2+2] cycloaddition |
| C=C(SC)N(C)C(F)=S | 71 ± 1 | -10 ± 1 |  |
| CCC(=S)N(C)C(F)=S | 76 ± 2 | -16 ± 1 |  |

Start: C#CC(O)N(C)CBr

| product | barrier (kcal/mol) | reaction energy (kcal/mol) | kind |
|---|---|---|---|
| C#CC=O.CNCBr | 45 ± 1 | 15 ± 1 |  |
| C#C.CN(C=O)CBr | 56 ± 1 | 1 ± 1 | loss of acetylene |
| CN(C=C=CO)CBr | 60 ± 1 | -4 ± 1 | [1,3] shift of a group |

Start: BC(C)N=C.O=c1nno[nH]1

| product | barrier (kcal/mol) | reaction energy (kcal/mol) | kind |
|---|---|---|---|
| BC(C)[NH+]=C.[O-]c1nnon1 | -7 ± 1 | -9 ± 1 | hydrogen transfer between molecules |

Start: N#CN(CN)CN

| product | barrier (kcal/mol) | reaction energy (kcal/mol) | kind |
|---|---|---|---|
| C=N.N=C=NCN | 41 ± 1 | 25 ± 1 |  |
| C=N.N#CNCN | 53 ± 1 | 21 ± 1 |  |
| NCN=C=NCN | 58 ± 1 | 9 ± 1 | [1,3] shift of a group |
| CN.N#C/N=C/N | 66 ± 1 | 6 ± 1 | loss of methylamine |

Start: C=NC=C=NCC

| product | barrier (kcal/mol) | reaction energy (kcal/mol) | kind |
|---|---|---|---|
| CC/N=C1\C=NC1 | 34 ± 1 | -4 ± 1 | ring closure (ring of 4) |
| C=C.C=NCC#N | 40 ± 1 | -2 ± 1 | loss of ethylene |
| CCC/N=C\C#N | 49 ± 2 | -29 ± 1 | [1,5] shift of a group |
| CCC1=NCN=C1 | 57 ± 2 | -41 ± 1 |  |